Lowest calculated barriers found (gas phase, no zero-point energy; products apart; machine-learned potential, ±3 kJ/mol)

CC(C)CN(CN)OO

| product | barrier (kJ/mol) | reaction energy (kJ/mol) |
|---|---|---|
| CC(C)C[NH+](CN)O[O-] | 142 | 124 |
| CC(C)C/N=C\N.OO | 206 | -86 |
| CC(C)/C=N/CN.OO | 210 | -55 |

C=C[SiH2]C(/C(N)=C/N)=C(/C)Br

| product | barrier (kJ/mol) | reaction energy (kJ/mol) |
|---|---|---|
| C/C(Br)=C1/[SiH2]CCC(N)C1=N | 180 | -86 |